Loss of acetaldehyde, calculated (gas phase, no zero-point energy; products apart; closed-shell steps only; machine-learned potential, ±0.03 eV)

barrier, reaction energy in eV
CC(O)C(C)(C)OCO | CC(C)OCO.CC=O | 4.21 | 0.66
C=COC(C#CC)CN | CC#C/C=C/N.CC=O | 2.03 | -0.08
C=C=C(C(=C)S)C(C)O | C=C=CC(=C)S.CC=O | 3.59 | 0.59
CCOC(N)(CC)C(=S)Cl | CC/C(N)=C(/S)Cl.CC=O | 1.69 | 0.27
CO[C@](C)(Cl)C[C@@H](C)O | CC=O.COC(C)(C)Cl | 4.18 | 0.64
CC1OCCP1 | CC=O.CC=P | 3.69 | 1.07
C[C@H](O)[O+]1[BH2-][C@H]1CCF | CC=O.FCCC1[BH2-][OH+]1 | 2.24 | 0.72
C=C=C(C(=C)S)C(C)O | C=C=C=C(C)S.CC=O | 2.13 | 0.91
C=COC=C=NOCC | C=COCC#N.CC=O | 0.70 | -2.34
CP1OCCS1 | CC=O.CP=S | 3.09 | 1.39
CCCP(C)N(C)C(C)O | CC=O.CCCP(C)NC | 1.85 | 0.53
C=C(C)[C@](N)(O)[C@H](C)O | C=C(C)C(N)O.CC=O | 3.93 | 0.74